Calculated start, saddle point and product (electronic energies, gas phase; machine-learned potential, ±1.8 kJ/mol)

O=C1N[C@H]2O[C@@H]12 → N=COC=C=O

Start (Å)
C 0.28 0.37 0.86
C -1.01 -0.27 0.31
N -0.31 -0.73 -0.83
C 0.90 -0.06 -0.39
O 0.64 1.32 -0.19
O -2.15 -0.38 0.65
H 0.65 0.52 1.85
H -0.68 -0.63 -1.76
H 1.89 -0.39 -0.63

Saddle point (Å), 161 kJ/mol above the start
C 0.13 0.59 0.82
C -0.91 -0.30 0.51
N -0.24 -0.70 -1.24
C 0.84 -0.22 -0.64
O 0.81 1.12 -0.29
O -1.70 -1.02 0.98
H 0.31 1.04 1.79
H -0.70 0.07 -1.73
H 1.70 -0.81 -0.33

Product (Å), -6 kJ/mol from the start
C -0.11 0.48 1.04
C -1.10 -0.15 1.65
N 0.81 -0.37 -2.25
C 0.65 -0.36 -1.00
O -0.12 0.57 -0.35
O -1.97 -0.69 2.20
H 0.65 0.99 1.61
H 0.30 0.39 -2.69
H 1.11 -1.09 -0.34

Changing bonds at start, saddle and product (Å; atoms numbered as listed): C1–C4 1.46, 1.82, 2.33; C2–N3 1.42, 1.91, 4.34